Lowest calculated barriers found (gas phase, no zero-point energy; products apart; ±1.8 kJ/mol)

C[Si]1=[NH+][CH-]C1O

| product | barrier (kJ/mol) | reaction energy (kJ/mol) | kind |
|---|---|---|---|
| C/[Si](C=N)=C/O | 152 | 25 |  |
| C.OC1=[Si]2NC12 | 175 | 71 | loss of methane |